Hydrogen shift: 12 computed examples (electronic energies, gas phase; closed-shell steps only; machine-learned potential, ±0.6 kcal/mol)

barrier in kcal/mol
- O=C1[SiH]=CS[SiH2]1 → [O-]C1=[SiH][S+]=C[SiH2]1: 24.4
- CC1=[O+][BH-](c2ccco2)CC1 → CC1CCB(c2ccco2)O1: 31.8
- CC1=C(Br)N(C)CC=N1 → CC1N=C[CH-][N+](C)=C1Br: 41.0
- CN1C=NN=CC1 → CN1C=C[N-][NH+]=C1: 48.6
- CCN1CCC(=S)OC1C → CC[NH+]1CC=C([S-])OC1C: 57.6
- C=C1N=C(N=N)CCN1C → C=C1[N-]C(N=N)=CC[NH+]1C: 59.7
- FCC1CSC=CC1=S → FCC1=C([S-])C=C[SH+]C1: 61.0
- CN1C=C(O)N(N)C1 → CN1[CH-][N+](N)=C(O)C1: 64.0
- CB1CCCS1 → C[BH-]1CCC=[S+]1: 66.5
- C[C@H]1COB(S)[C@@H]1C → CC1C=[O+][BH-](S)C1C: 72.6
- CC1C/C(=C(/O)NO)CNN1 → CC1C/C(=C(/O)NO)[CH-]N[NH2+]1: 72.9
- C=C1CC2=C(C(=C)O1)C2C → C=C1C=C2[C-](C(=C)[OH+]1)C2C: 80.0